Loss of methanol: 12 computed examples (gas phase, no zero-point energy; products apart; closed-shell steps only; ±3 kJ/mol)

(barrier, reaction energy; kJ/mol)
- COC(C)(Br)OCBr → C=C(Br)OCBr.CO: 349, 132
- COC(=N)C(C)CN → CC(C#N)CN.CO: 267, 48
- CO/N=C(\F)C(C)(N)OC → CO.CO/N=C(\F)C(C)=N: 227, 52
- COC(=N)C(C)CN → CC(=C=N)CN.CO: 353, 162
- CCC1CN(OC)CCC1=O → CCC1CN=CCC1=O.CO: 256, -72
- COC(O)(F)C(=O)Br → CO.O=C(F)C(=O)Br: 189, 64
- C=CC(O)(Cl)OC → C=CC(=O)Cl.CO: 186, 21
- CN(CF)C(O)Cl → CO.FC/N=C\Cl: 381, 97
- CO/N=C(\F)C(C)(N)OC → C=C(N)/C(F)=N/OC.CO: 246, 63
- CO[C@@]1(C)[C@H]2NO[C@@H]1C2=O → CO.Cc1concc1=O: 219, -122
- COP(S)C1(C(C)=S)CS1 → CC(=S)C1(P=S)CS1.CO: 147, 110
- CO[C@H](PSC)[C@H](C#N)CBr → CO.CS/P=C\C(C#N)CBr: 201, 47